Computed activation energies (gas phase, electronic energies; closed-shell steps only)

Start: C#C/N=C(/C)N=S
* CC1=NSC=C=N1, activation energy 0.11 ± 0.09 eV

Start: CC1=CN2CNC1N2
* C=N.Cc1cn[nH]c1, activation energy 1.11 ± 0.02 eV
* C[C@]12C=NCN[C@H]1N2, activation energy 1.65 ± 0.09 eV
* CC1=CN(N)CN=C1, activation energy 2.60 ± 0.02 eV
* C=C1C=NCNC1N, activation energy 3.79 ± 0.02 eV

Start: O=C/N=C(\O)CNO
* O=C(CNO)/N=C\O, activation energy 0.15 ± 0.02 eV
* O=CNC1(O)CNO1, activation energy 2.00 ± 0.02 eV
* N=C/C(O)=N/C=O.O, activation energy 2.29 ± 0.03 eV

Start: C=NCC([SiH2]C)[SiH2]O
* C[SiH2]C1CNCO[SiH2]1, activation energy 1.90 ± 0.03 eV
* C[SiH2][C@H]1CN(C)[Si@H]1O, activation energy 1.98 ± 0.02 eV
* CN1C[C@H]([SiH2]O)[Si@H]1C, activation energy 2.36 ± 0.02 eV
* C/[SiH]=C/[SiH2]O.C=NC, activation energy 2.48 ± 0.02 eV
* C=NC.C[SiH2]/C=[SiH]/O, activation energy 2.55 ± 0.02 eV
* C=NC.C[SiH2]/C=[SiH]\O, activation energy 2.57 ± 0.02 eV

Start: CC(=O)NCC(=O)CCO
* CC(=O)N/C=C(\O)CCO, activation energy 1.52 ± 0.03 eV
* C=C(O)CNC(C)=O.C=O, activation energy 1.92 ± 0.03 eV
* CC1=NCC(O)(CCO)O1, activation energy 2.04 ± 0.03 eV
* C=C1NCC(O)(CCO)O1, activation energy 2.51 ± 0.03 eV
* C.O=C=NCC(=O)CCO, activation energy 3.88 ± 0.03 eV
* CCO.Cc1[nH+]cc([O-])o1, activation energy 3.98 ± 0.03 eV

Start: CC[C@](C)(S)[C@@H](C)F
* C=CC(C)(S)CC.F, activation energy 2.58 ± 0.02 eV
* CC/C(C)=C(/C)F.S, activation energy 3.04 ± 0.03 eV
* CC.CC(=S)C(C)F, activation energy 3.52 ± 0.03 eV